Calculated relative energies of isomers, kcal/mol (electronic energies, gas phase; best shapes found; ±0.5 kcal/mol)

N=CNCOC=O  0
O=C/N=C\NCO  7
OC1N=CNCO1  8
OC1N=COCN1  9
C=N/C=N\C(O)O  24